Loss of acetaldehyde, calculated (gas phase, no zero-point energy; products apart; closed-shell steps only)

barrier, reaction energy in eV
CC(=O)NCOC[SiH3]>>C1N[SiH2]CO1.CC=O  2.15 ± 0.02  0.38 ± 0.02
C=C(C)COCC>>C=C(C)C.CC=O  2.15 ± 0.01  0.10 ± 0.01
C=CO[C@@H](C)[C@H](C)COCF>>C=CC(C)COCF.CC=O  2.16 ± 0.03  0.39 ± 0.03
CCOC(C)(F)C(F)=S>>C/C(F)=C(/F)S.CC=O  2.29 ± 0.03  0.90 ± 0.03
CC(=O)C(C)/N=C(/C)O>>C/C=N/C(C)=O.CC=O  2.52 ± 0.03  0.97 ± 0.03
C=COC(=C)C#CC#CC=O>>C#CC#CC#CC=O.CC=O  2.53 ± 0.02  0.74 ± 0.02
CCOCC=O>>C=CO.CC=O  2.55 ± 0.01  0.42 ± 0.01
C#CCCOCOC(C)=O>>C#CCCOC=O.CC=O  2.94 ± 0.02  0.54 ± 0.02
NCC[Si@@H](N)[C@H]1CO1>>CC=O.N[Si-]1CC[NH2+]1  3.03 ± 0.03  0.40 ± 0.02
CCOCC(N)=O>>C=C(N)O.CC=O  3.12 ± 0.02  1.19 ± 0.02
CC(=O)CCOCc1ccc(N)cc1>>C=COCc1ccc(N)cc1.CC=O  3.31 ± 0.04  1.17 ± 0.04
C/C=C(\Cl)N(C)C(C)=O>>C=N/C(Cl)=C/C.CC=O  3.87 ± 0.03  1.47 ± 0.03